Isomers, calculated energies in eV (electronic energies, gas phase; best shapes found; machine-learned potential, ±0.02 eV)

CC1CCC(=S)N1C < CN1CCCCC1=S < C/N=C1/CCC(C)S1 < C/N=C1/CCCCS1 < CNC1=CCCCS1 < C=CCCC(=S)NC < CNC1(S)C=CCC1 < C=CCC/C(S)=N\C
0.00, 0.18, 0.31, 0.51, 0.74, 0.83, 1.07, 1.48

C=Cc1cc(CO)no1 < C=C[C@@H]1ON=C2CO[C@H]21 < c1c2noc1CCOC2
0.00, 2.43, 3.19